Isomers, calculated energies in eV (gas phase, no zero-point energy; best shapes found; from a machine-learned potential, ±0.02 eV)

CN=C=C(F)CN < NC[C@@]1(F)[C@@H]2CN21 < NC/C(F)=C1/CN1 < N/C=C(/F)[C-]1C[NH2+]1
0.00, 0.29, 0.34, 1.64

O=CC1C=CCCC1 < O/C=C1/C=CCCC1 < C=CC/C=C\C=C/O
0.00, 0.10, 1.12